Calculated reactions, lowest barriers found (electronic energies, gas phase; reactants and products apart; from a machine-learned potential, ±0.8 kcal/mol)

C=CNCC#N.N=C=CCOS
→ C/C=N\CC#N.C=CC#N.OS: barrier 14.5 kcal/mol; ΔE -12.7 kcal/mol
→ N#CC/N=C\CC(=N)CCOS: barrier 40.2 kcal/mol; ΔE -34.2 kcal/mol
→ CC(NCC#N)C(=N)/C=C/OS: barrier 40.5 kcal/mol; ΔE -34.7 kcal/mol